Isomers by computed energy, kJ/mol (gas phase, electronic energies; best shapes found; machine-learned potential, ±2 kJ/mol)

| isomer | energy |
|---|---|
| CC1C=CC=C1PN | 0 |
| C#CC/C(CC)=P\N | 129 |
| C#CC/C(=C/C)PN | 148 |
| C=CC1(PN)CC1=C | 159 |